Isomers, calculated energies in kcal/mol (electronic energies, gas phase; best shapes found)

CBCC(=O)CC < CBC(C=O)CC < CB/C(=C\C)CO < CBC1(CO)CC1 < CBC1(CC)CO1
0.0, 8.9 ± 0.5, 16.2 ± 0.5, 21.9 ± 0.5, 28.0 ± 0.5

CC1(SC(=O)O)CC1 < C=C(C)COC(O)=S < CC1(OC(O)=S)CC1
0.0, 8.6 ± 0.6, 18.4 ± 0.6

O=C(F)CB(O)O < C=C(F)OB(O)O < OB(O)/C=C(\O)F
0.0, 0.1 ± 0.5, 12.5 ± 0.5

CCC#CC(N)CO < CCC(N)=C=CCO < CC/C(O)=C1/CC1N < CC/C=C1/NC1CO
0.0, 0.5 ± 0.6, 2.6 ± 0.6, 9.4 ± 0.6

C=CC=C=C(CBOC)OC < BCOCC1=C=CCCCO1 < BCOCC(=C=CC=C)OC < BCOC1C(/C=C\C)=C1OC < [BH2-]=COCC(/C=C\C=C)=[O+]/C
0.0, 53.0 ± 0.8, 55.7 ± 0.8, 67.7 ± 0.8, 70.3 ± 2.1

CC1(N)CN=CO1 < CC(=N)C/N=C\O < C/N=C\OC(C)=N < CC1(N)CN1C=O
0.0, 9.6 ± 0.5, 15.1 ± 0.5, 21.2 ± 0.5